Lowest calculated barriers found (electronic energies, gas phase; reactants and products apart)

Reactions of CC(=O)CCC(=O)[N+](=O)[O-]
→ CC(=O)CCC(=O)ON=O: ΔE -12.5 ± 0.7 kcal/mol; Ea = 27.9 ± 0.7 kcal/mol  ([1,2] shift of a group)
→ CC1=CCC(=O)O1.O=NO: ΔE -0.3 ± 0.7 kcal/mol; Ea = 34.9 ± 0.7 kcal/mol
→ CC(=O)CC=C=O.O=NO: ΔE +20.1 ± 0.7 kcal/mol; Ea = 40.7 ± 0.7 kcal/mol
→ CC(=O)C1CC1=O.O=NO: ΔE +38.0 ± 0.7 kcal/mol; Ea = 56.6 ± 0.7 kcal/mol

---

Reactions of O=C(CCl)CCC(=O)[N+](=O)[O-]
→ O=NOC(=O)CCC(=O)CCl: ΔE -13.1 ± 0.8 kcal/mol; Ea = 29.3 ± 0.8 kcal/mol  ([1,2] shift of a group)
→ O=C1CC=C(CCl)O1.O=NO: ΔE -0.1 ± 0.8 kcal/mol; Ea = 38.2 ± 0.8 kcal/mol
→ O=C=CCC(=O)CCl.O=NO: ΔE +21.6 ± 0.8 kcal/mol; Ea = 40.3 ± 0.8 kcal/mol
→ C=C=O.O=NOCC(=O)CCl: ΔE +29.7 ± 0.8 kcal/mol; Ea = 99.7 ± 0.8 kcal/mol  (loss of ketene)

---

Reactions of C#COC(F)(F)F.C=CC(=C)OC
→ COC1=CCC(OC(F)(F)F)=CC1: ΔE -74.9 ± 0.9 kcal/mol; Ea = 25.1 ± 0.9 kcal/mol  ([4+2] cycloaddition)

---

Reactions of N/C=C1\SNCOC1NS[SiH3]
→ NC[C@]12[SiH2]SN[C@H]1OCNS2: ΔE -16.4 ± 0.8 kcal/mol; Ea = 41.8 ± 0.8 kcal/mol
→ N=CC(=S)C(NS[SiH3])OCN: ΔE +8.7 ± 0.8 kcal/mol; Ea = 45.3 ± 0.8 kcal/mol
→ NC/C(=C/NS[SiH3])SNC=O: ΔE -10.1 ± 0.8 kcal/mol; Ea = 49.2 ± 0.8 kcal/mol
→ N=COC(NS[SiH3])C(=S)CN: ΔE +0.8 ± 0.8 kcal/mol; Ea = 56.0 ± 0.8 kcal/mol
→ C=NS/C(=C\N)C(O)NS[SiH3]: ΔE +7.4 ± 0.8 kcal/mol; Ea = 64.4 ± 0.8 kcal/mol

---

Reactions of CCC1=CN2[C@H](C)[C@@H]12
→ CCC1=CC(C)N=C1: ΔE -52.5 ± 0.6 kcal/mol; Ea = 27.4 ± 2.1 kcal/mol  (ring opening)
→ C=CC1NC=C1CC: ΔE -13.5 ± 0.6 kcal/mol; Ea = 66.0 ± 0.6 kcal/mol
→ CCC1=CC(C)=NC1: ΔE -56.4 ± 0.6 kcal/mol; Ea = 70.3 ± 0.6 kcal/mol
→ CCC1C=NC(C)=C1: ΔE -50.6 ± 0.6 kcal/mol; Ea = 72.0 ± 0.7 kcal/mol

---

Reactions of NCC(=O)CCC(=O)CO
→ NCC1(O)CC=C(CO)O1: ΔE +9.2 ± 0.7 kcal/mol; Ea = 44.6 ± 0.7 kcal/mol
→ NCC1(O)CC/C(=C/O)O1: ΔE +7.9 ± 0.7 kcal/mol; Ea = 45.4 ± 0.7 kcal/mol
→ N/C=C1/CCC(O)(CO)O1: ΔE +4.9 ± 0.7 kcal/mol; Ea = 48.2 ± 0.7 kcal/mol
→ NCC1=CCC(O)(CO)O1: ΔE +8.7 ± 0.7 kcal/mol; Ea = 48.7 ± 0.7 kcal/mol
→ NCC(=O)CCC1(O)CO1: ΔE +22.0 ± 0.7 kcal/mol; Ea = 59.9 ± 0.7 kcal/mol
→ NCC(=O)CC/C(O)=C\O: ΔE +13.1 ± 0.7 kcal/mol; Ea = 72.4 ± 0.7 kcal/mol  ([1,3] hydrogen shift)
→ NC/C(O)=C/CC(=O)CO: ΔE +8.6 ± 0.7 kcal/mol; Ea = 73.0 ± 0.7 kcal/mol  ([1,3] hydrogen shift)
→ NCC(=O)C/C=C(\O)CO: ΔE +11.4 ± 0.7 kcal/mol; Ea = 76.0 ± 0.7 kcal/mol  ([1,3] hydrogen shift)
→ C=N.O=CCCC(=O)CO: ΔE +28.8 ± 0.7 kcal/mol; Ea = 100.7 ± 0.7 kcal/mol

---

Reactions of CC[C@](N)(S)[C@H](C)S
→ CC[C@]([NH3+])([S-])[C@H](C)S: ΔE +16.2 ± 0.6 kcal/mol; Ea = 28.1 ± 0.6 kcal/mol  ([1,3] hydrogen shift)
→ C=CC(N)(S)CC.S: ΔE +21.4 ± 0.6 kcal/mol; Ea = 63.8 ± 0.7 kcal/mol  (loss of hydrogen sulfide)
→ CCC(N)=S.CCS: ΔE +4.5 ± 0.6 kcal/mol; Ea = 70.4 ± 0.6 kcal/mol
→ C/C=C(\N)C(C)S.S: ΔE +14.7 ± 0.6 kcal/mol; Ea = 75.6 ± 0.6 kcal/mol  (loss of hydrogen sulfide)
→ CC=S.CCC(N)S: ΔE +23.1 ± 0.6 kcal/mol; Ea = 97.6 ± 0.6 kcal/mol

---

Reactions of COC1=CCC1CN
→ C=C/C(=C/CN)OC: ΔE -3.5 ± 0.6 kcal/mol; Ea = 37.2 ± 0.6 kcal/mol  (ring opening)
→ C=C/C(=C\CN)OC: ΔE -5.4 ± 0.6 kcal/mol; Ea = 41.8 ± 0.6 kcal/mol  (ring opening)
→ C=N.COC1=CCC1: ΔE +23.6 ± 0.6 kcal/mol; Ea = 51.7 ± 0.6 kcal/mol
→ CO[C@]12CC[C@H]1CN2: ΔE +4.8 ± 0.6 kcal/mol; Ea = 67.1 ± 0.6 kcal/mol
→ C[C@H]1C[C@@H](CN)C1=O: ΔE -26.4 ± 0.6 kcal/mol; Ea = 76.0 ± 0.6 kcal/mol  ([1,3] shift of a group)